Lowest calculated barriers found (gas phase, electronic energies; reactants and products apart; closed-shell steps only; from a machine-learned potential, ±3 kJ/mol)

C/C=N/c1nnsc1C

| product | barrier (kJ/mol) | reaction energy (kJ/mol) | kind |
|---|---|---|---|
| C/C=N/C([N+]#N)=C(\C)[S-] | 110 | 97 | ring opening |
| C=C1SN=N/C1=N/CC | 214 | 108 | [1,5] hydrogen shift |
| C=C1SN=N/C1=[NH+]\[CH-]C | 232 | 161 | [1,4] hydrogen shift |
| C=CNc1nnsc1C | 292 | 27 | [1,3] hydrogen shift |

C=C1CNCP1.O=C1ON=C1Cl

| product | barrier (kJ/mol) | reaction energy (kJ/mol) | kind |
|---|---|---|---|
| C=C1CN(C(=O)/C(Cl)=N\O)CP1 | 21 | -163 |  |

C/N=C1/PCNS1

| product | barrier (kJ/mol) | reaction energy (kJ/mol) | kind |
|---|---|---|---|
| C/N=C1/[P-]C[NH2+]S1 | 192 | 143 | hydrogen shift |
| CNC1=PCNS1 | 218 | -2 | [1,3] hydrogen shift |
| CN=C=PCNS | 231 | 90 |  |
| C=NS/C(P)=N\C | 254 | 78 |  |
| CNC(=S)PC=N | 311 | -38 |  |

CC(NN)C(C)(C)O

| product | barrier (kJ/mol) | reaction energy (kJ/mol) | kind |
|---|---|---|---|
| C=C(C)C(C)NN.O | 296 | 71 | loss of water |
| C=CC(C)(C)O.NN | 301 | 101 |  |
| CC(=N)C(C)(C)O.N | 328 | -69 | loss of ammonia |
| C.CC(=O)C(C)NN | 370 | 32 | loss of methane |
| CC(C)=O.CCNN | 390 | 55 | loss of acetone |
| C/C=N/N.CC(C)O | 410 | 64 |  |

BCC(C)CO.N#CC(=S)CF

| product | barrier (kJ/mol) | reaction energy (kJ/mol) | kind |
|---|---|---|---|
| CC(CO)CBC(=N)C(=S)CF | 82 | -87 | addition |
| CC(=S)C#N.CC(CO)CBF | 191 | -259 |  |
| BCC(C)COC(=N)C(=S)CF | 211 | -74 | addition |

COC(=O)SC(S)OC

| product | barrier (kJ/mol) | reaction energy (kJ/mol) | kind |
|---|---|---|---|
| COC(O)=S.COC=S | 100 | 44 |  |
| COC(=O)S.COC=S | 148 | 22 |  |
| CO.COC=S.O=C=S | 163 | 29 |  |
| COC(=S)OC(S)OC | 188 | 42 | [1,3] shift of a group |
| COC(=O)OC.S=CS | 202 | 9 |  |

ClC1N=CCO1.OC(O)SCBr

| product | barrier (kJ/mol) | reaction energy (kJ/mol) | kind |
|---|---|---|---|
| OC(O)S[C@@H](Br)[C@@H]1CO[C@H](Cl)N1 | 329 | -77 | addition |

C/N=N/CC(C)C(C)=O

| product | barrier (kJ/mol) | reaction energy (kJ/mol) | kind |
|---|---|---|---|
| C=C1ON(C)NCC1C | 208 | 154 |  |
| C=CC(C)=O.C=NNC | 219 | 112 |  |
| C=NN(C)O/C(C)=C\C | 270 | 199 | [3,3] sigmatropic shift |
| CN/N=C/C(C)C(C)=O | 272 | -3 | [1,3] hydrogen shift |
| C=NNCC(C)C(C)=O | 279 | 5 | [1,3] hydrogen shift |
| C/N=N/C/C(C)=C(/C)O | 297 | 37 | [1,3] hydrogen shift |